Easiest reactions found, calculated (gas phase, electronic energies; reactants and products apart; closed-shell steps only)

reaction, barrier, reaction energy (eV)
C/C=C1\CC1=C=CS -> C/C=C1\C\C1=C\C=S | 1.99 ± 0.02 | -0.80 ± 0.02
CC[C@@H](C)[C@@]1(C)C/C1=N\C -> C=N/C(C)=C(/C)C(C)CC | 2.34 ± 0.03 | -0.74 ± 0.03
CC[C@@H](C)[C@@]1(C)C/C1=N\C -> C=C(C)C(C)CC.[C-]#[N+]C | 2.48 ± 0.09 | +0.17 ± 0.03
CSC1OCC1=O -> CS[C@@H]1O[C@H]2O[C@H]21 | 2.77 ± 0.02 | +1.23 ± 0.02
CSC1OCC1=O -> CSC1=C(O)CO1 | 3.49 ± 0.02 | +0.74 ± 0.02
CSC1OCC1=O -> CSC=O.[C]1CO1 | 3.51 ± 0.02 | +2.58 ± 0.02
CSC1OCC1=O -> CSC1OC=C1O | 3.61 ± 0.02 | +0.88 ± 0.02
C[C@@H](O)O[C@H](F)Cl -> CC=O.Cl.O=CF | 0.99 ± 0.02 | +0.55 ± 0.02
C[C@@H](O)O[C@H](F)Cl -> CC=O.OC(F)Cl | 2.11 ± 0.02 | +0.48 ± 0.02
C[C@@H](O)O[C@H](F)Cl -> C.O=COC(F)Cl | 3.80 ± 0.02 | +0.23 ± 0.02
CC(C)C(F)C(=N)O -> CC(C)C(F)C(N)=O | 1.54 ± 0.02 | -0.54 ± 0.02
CC(C)C(F)C(=N)O -> CC(C)C(F)C#N.O | 3.05 ± 0.02 | +0.58 ± 0.02
CC(C)C(F)C(=N)O -> CC(C)=CC(=N)O.F | 3.08 ± 0.02 | +0.50 ± 0.02
CC(C)C(F)C(=N)O -> C=CC.N/C(O)=C\F | 3.14 ± 0.02 | +1.90 ± 0.02
CC(C)C(F)C(=N)O -> CC(C)/C(F)=C(\N)O | 3.31 ± 0.02 | +0.68 ± 0.02
CC(C)C(F)C(=N)O -> CC(C)C(F)=C=N.O | 4.04 ± 0.02 | +1.92 ± 0.02
CC(C)C(F)C(=N)O -> CC(C)C(O)C(=N)F | 4.16 ± 0.02 | +0.28 ± 0.02
CC(C)CNN.O=C1NON1Br -> CC(C)CN(N)NC(O)(Br)N=O | 0.68 ± 0.04 | -1.66 ± 0.04